Lowest calculated barriers found (gas phase, electronic energies; products apart; from a machine-learned potential, ±0.6 kcal/mol)

From CCSC(N)=C1CCC1
* C=C.NC(=S)C1CCC1, reaction energy 9.7 kcal/mol, barrier 41.7 kcal/mol
* CCS/C([NH3+])=C1/[CH-]CC1, reaction energy 49.6 kcal/mol, barrier 62.1 kcal/mol
* CCSC(=N)C1CCC1, reaction energy -7.3 kcal/mol, barrier 62.9 kcal/mol
* CC[SH+]C([NH-])=C1CCC1, reaction energy 57.8 kcal/mol, barrier 64.1 kcal/mol
* CCS.N=C=C1CCC1, reaction energy 32.4 kcal/mol, barrier 67.6 kcal/mol